Easiest reactions found, calculated (gas phase, no zero-point energy; reactants and products apart; closed-shell steps only; machine-learned potential, ±0.6 kcal/mol)

From C=C([C@H](Br)CCC)[C@H](C)NC
1. C/C=C(/C)C(Br)CCC.C=N; activation energy 57.4 kcal/mol; reaction energy 14.3 kcal/mol
2. C/C=C(\C)C(Br)CCC.C=N; activation energy 60.5 kcal/mol; reaction energy 13.7 kcal/mol
3. C=CC(=C)C(Br)CCC.CN; activation energy 74.2 kcal/mol; reaction energy 17.8 kcal/mol
4. C=C(CBr)C(C)NC.C=CC; activation energy 111.0 kcal/mol; reaction energy 24.5 kcal/mol

---

From C=C(Cl)N(C)S.O=C1C2=C1C2Br
1. C/[N+](S)=C(/Cl)C[C@]12C([O-])=C1[C@@H]2Br; activation energy -3.3 kcal/mol; reaction energy -16.1 kcal/mol

---

From CSN(C)/C=C1/CN1
1. C/N=C/C1=NC1.CS; activation energy 36.2 kcal/mol; reaction energy 3.7 kcal/mol

---

From C=C(C)C(O)C(=O)NO
1. CC1(C)ONC(=O)C1O; activation energy 49.2 kcal/mol; reaction energy -9.7 kcal/mol
2. CC1(C)C(O)C(=O)N1O; activation energy 51.7 kcal/mol; reaction energy 4.3 kcal/mol
3. CC(C)(C=O)C(=O)NO; activation energy 62.2 kcal/mol; reaction energy -9.4 kcal/mol
4. CC1(C)OC1C(=O)NO; activation energy 64.9 kcal/mol; reaction energy 7.2 kcal/mol
5. C[C@H]1CONC(=O)[C@H]1O; activation energy 68.0 kcal/mol; reaction energy -6.5 kcal/mol